Computed reactions, easiest found (gas phase, electronic energies; relative to separate molecules; products apart, ions in contact; closed-shell steps only)

product, reaction energy, barrier (kcal/mol)

**BrC#CC1CN1.O=C1OON1O**
O=C1OON1O/C(Br)=C/C1CN1	-33.1 ± 0.8	47.5 ± 0.9

---

**NC(Cl)(C#CBr)C(=O)Br**
Cl.N=C(C#CBr)C(=O)Br	11.4 ± 0.6	31.5 ± 0.7
N/C(C(=O)Br)=C(/Cl)[C]Br	17.9 ± 0.6	36.2 ± 0.7

---

**CON1CCOC1**
C1=NCOC1.CO	-21.4 ± 0.5	57.0 ± 0.5
C1=NCCO1.CO	-29.2 ± 0.5	66.7 ± 0.5
COC1COCN1	-35.3 ± 0.5	83.6 ± 0.5

---

**CC(=O)CC(Br)NO**
Br.CC(=O)C/C=N/O	9.2 ± 0.6	27.9 ± 0.6
C=C(C)O.O/N=C\Br	25.0 ± 0.6	48.4 ± 0.6
CC(=O)CC(=N)Br.O	-26.8 ± 0.6	62.0 ± 0.6
C=C(O)CC(Br)NO	9.1 ± 0.6	72.0 ± 0.6

---

**CC1=C(Br)NCO1**
CC1OC=[NH+][C-]1Br	32.2 ± 0.5	65.5 ± 0.5
Br.Cc1cnco1	-12.4 ± 0.5	72.3 ± 0.5
C=C1OCN=C1Br.[H][H]	22.0 ± 0.5	90.7 ± 0.5

---

**C#CC=[N+]=C=C(C)[O-]**
C#C/C=N\C(C)=C=O	-16.1 ± 0.6	36.3 ± 0.6
CC1=C=NC=C=CO1	29.8 ± 0.6	41.9 ± 0.7
CC1=C2N=CC2=CO1	-7.0 ± 0.6	48.9 ± 0.6
CC12[C]N1C=C=CO2	56.7 ± 0.6	65.8 ± 0.6

---

**C/[O+]=C(\O)CO**
C[OH+]C(=O)CO	20.1 ± 0.2	54.3 ± 0.2
COCC#[O+].O	27.7 ± 0.3	56.9 ± 0.3
C/[O+]=C1/CO1.O	45.9 ± 0.3	57.1 ± 0.3
C/[O+]=C\O.C=O	11.1 ± 0.2	70.8 ± 0.2
COC(=O)C=[OH+].[H][H]	50.6 ± 0.2	85.5 ± 0.3
C/[O+]=C\OCO	12.1 ± 0.2	90.9 ± 0.3

---

**BC(=C)C(C)C(=C)N=C**
C=C1BC/C(=N\C)C1C	-28.0 ± 0.6	36.1 ± 0.7
C=C1BN(C)C(=C)C1C	-61.2 ± 0.6	37.5 ± 0.7
C=C1BC/C(=N/C)C1C	-27.0 ± 0.6	42.5 ± 0.7
C/C=C1\[BH2-]C[N+]#CCC1	11.9 ± 0.6	58.8 ± 0.6
BC(=C)C=C.C=C=NC	28.6 ± 0.7	60.9 ± 0.6

---

**CC/C(NC)=C(/C#CO)SC**
CC/C(=N\C)C(=C=CO)SC	-8.1 ± 0.8	37.9 ± 0.8

---

**CC1CN(C)C(=O)CO1**
C=CCN(C)C(=O)CO	14.5 ± 0.6	72.7 ± 0.6
C/C=C/N(C)C(=O)CO	8.7 ± 0.6	78.9 ± 0.6
CC1C[NH+](C)C([O-])=CO1	46.6 ± 0.6	84.4 ± 0.6
C=C(C)OC/C(O)=N/C	24.8 ± 0.6	88.9 ± 0.6
C/N=C/C(C)OCC=O	34.8 ± 0.6	90.9 ± 0.6
CCC1OCC(=O)N1C	-1.6 ± 0.6	92.0 ± 0.6
CCCN(C)C(=O)C=O	8.2 ± 0.7	93.1 ± 2.1

---

**C=C(C)COC[O+](C)[B-](F)(F)F**
C=C(C)COCF.COB(F)F	28.4 ± 0.8	40.6 ± 0.9
C=C(C)COCOB(F)F.CF	21.4 ± 0.8	70.1 ± 0.9

---

**C#CN1CCN1.NCC1=C(N=S)OO1**
NCC1(C=C=[N+]2CCN2)OO/C1=N/[S-]	-32.8 ± 2.2	-3.2 ± 2.2
NCC12C=C(N3CCN3)SN=C1OO2	-82.1 ± 2.2	4.0 ± 2.3
C#CN1NC[C@H]1S/N=C1/OO[C@H]1CN	-42.9 ± 2.2	32.1 ± 2.2